Computed activation energies (gas phase, electronic energies; closed-shell steps only; from a machine-learned potential)

# CCC1(C=N)CCO1
1. C=C(C=N)CC.C=O; barrier 234 ± 9 kJ/mol
2. C=C.N/C=C1\CCO1; barrier 270 ± 2 kJ/mol
3. C=C.CCC(=O)C=N; barrier 291 ± 2 kJ/mol
4. CCC(=C=N)CCO; barrier 324 ± 2 kJ/mol

---

# ClC1=C(Br)SCC1
1. C=[S+][C-](Br)C(=C)Cl; barrier 262 ± 2 kJ/mol
2. C/C=C(/Cl)C(=S)Br; barrier 309 ± 2 kJ/mol
3. C=CC(Cl)C(=S)Br; barrier 324 ± 2 kJ/mol
4. ClC1(Br)C=CCS1; barrier 344 ± 9 kJ/mol
5. ClC1=C[S+](Br)[CH-]C1; barrier 373 ± 2 kJ/mol
6. Cl/C(Br)=C1\CCS1; barrier 403 ± 2 kJ/mol

---

# CC[C@@]1(F)OCC[C@H]1Cl
1. CCC1=C(Cl)CCO1.F; barrier 220 ± 3 kJ/mol
2. CCC1(F)C=CCO1.Cl; barrier 258 ± 3 kJ/mol
3. C/C=C(/F)C(Cl)CCO; barrier 339 ± 3 kJ/mol
4. C=C[C@@H](Cl)[C@@](O)(F)CC; barrier 364 ± 3 kJ/mol
5. CC/C(F)=C(\Cl)CCO; barrier 407 ± 3 kJ/mol
6. CC[C@H](F)[C@H](Cl)CC=O; barrier 416 ± 9 kJ/mol